Computed reactions, easiest found (electronic energies, gas phase; reactants and products apart; closed-shell steps only; machine-learned potential)

reaction, barrier, reaction energy (kcal/mol)
C[C@@H]1C[C@H](N(C)C)N(S)C1 >> CC1CC(N(C)C)[NH+]([S-])C1  41.9 ± 0.7  +7.0 ± 0.7
C[C@@H]1C[C@H](N(C)C)N(S)C1 >> C=NC.CC1CCN(S)C1  78.2 ± 2.1  +17.3 ± 0.7
CPC(C)Cl.O=NOF >> CC(Cl)P(C)OF.N=O  42.8 ± 0.6  -9.8 ± 0.6
NC(O)(CO)CS >> N.O=C(CO)CS  38.0 ± 0.5  +10.5 ± 0.5
NC(O)(CO)CS >> N=C(CO)CS.O  58.0 ± 0.5  +13.2 ± 0.5
NC(O)(CO)CS >> NC(=O)CO.[CH2-][SH2+]  60.8 ± 0.5  +65.4 ± 0.5
NC(O)(CO)CS >> NC(O)(C=O)CS.[H][H]  94.4 ± 0.6  +28.3 ± 0.5
C=CP(CC#N)ON=C >> C=CP(=O)(CC#N)N=C  31.9 ± 2.1  -58.2 ± 0.6
C=CP(CC#N)ON=C >> N#CC/P=C/CCN=O  43.3 ± 0.6  +24.1 ± 0.6
C=CP(CC#N)ON=C >> C=C=N.C=C=PON=C  68.5 ± 0.6  +61.1 ± 0.6